[R]c1ccccn1 with hydrogen fluoride (addition): computed barriers for 5 substituents R (electronic energies, gas phase; relative to separate molecules; closed-shell steps only; lowest routes found; ±0.7 kcal/mol)

R = methylsulfinyl: CS(=O)c1ccccn1.F → CS(=O)C1(F)CC=CC=N1

barrier, kcal/mol
CC(C)c1ccccn1.F → CC(C)C1(F)CC=CC=N1: 58.8
F.FCc1ccccn1 → FCC1(F)CC=CC=N1: 60.7
F.c1ccncc1 → FC1CC=CC=N1: 61.6
F.c1ccc(-c2ccncc2)nc1 → FC1(c2ccncc2)CC=CC=N1: 62.4
CS(=O)c1ccccn1.F → CS(=O)C1(F)CC=CC=N1: 63.4